Isomers by computed energy, kJ/mol (gas phase, electronic energies; best shapes found)

C[C@@H]1NOC(=O)[C@]1(C)Br  0
CC(=O)[C@]1(Br)ON[C@H]1C  135 ± 3
C/C([O-])=C(/Br)C(C)[NH+]=O  231 ± 9
CC(=O)[NH+]1O[C-](Br)C1C  405 ± 3

CC(C=S)P(C)Cl  0
C[C@H]1[C@@H](S)CP1Cl  2 ± 2
CCP(Cl)CC=S  6 ± 2
C[C@H]1[C@@H](CS)P1Cl  24 ± 2

N#CC(=S)CF  0
F/C=C\C#[N+][S-]  82 ± 9
F/C=C/C#[N+][S-]  82 ± 9
C=C=C=NSF  194 ± 9
C=C=C(F)N=S  220 ± 9
FCC#CN=S  235 ± 9

C/C(S)=C1/C(=O)C=NC1=O  0
CC(=S)C1=C(O)C=NC1=O  8 ± 3
CC(=S)C1C(=O)C=NC1=O  39 ± 3
O=C1C=NC(=O)/C1=C\CS  42 ± 3
C=C(S)C1=C(O)N=CC1=O  75 ± 3

CC1C=CNC(=O)C1  0
CC1CC=NC(=O)C1  44 ± 2
CC1C=CN=C(O)C1  48 ± 2
CC(C)/C=C\N=C=O  62 ± 2
C/C(=C/C=N)CC=O  138 ± 2
CC(C=C=O)/C=C\N  155 ± 2
C=C/C=C\NC(=C)O  174 ± 2
CC1C=C([O-])[NH+]=CC1  176 ± 2
C=C([O-])/[NH+]=C\C=C/C  257 ± 2

NC=C=C[N+](=O)[O-]  0
C#CC(N)ON=O  8 ± 2
[NH2+]=CC1=CN([O-])O1  17 ± 2
[NH2+]=C=C=CN([O-])O  45 ± 2